Calculated reactions, lowest barriers found (gas phase, no zero-point energy; reactants and products apart; closed-shell steps only; machine-learned potential)

Reactions of CC[C@](C)(/N=N/C)[C@H](N)OC

| product | barrier (kcal/mol) | reaction energy (kcal/mol) | kind |
|---|---|---|---|
| C=NN[C@@](C)(CC)[C@H](N)OC | 66 ± 1 | 0 ± 1 | [1,3] hydrogen shift |
| CCC(C)/N=N/C.COC=N | 102 ± 1 | 10 ± 1 |  |

* * *

Reactions of CC1([SiH2]N)C=C(Cl)P1

| product | barrier (kcal/mol) | reaction energy (kcal/mol) | kind |
|---|---|---|---|
| C/C(=C/C(=P)Cl)[SiH2]N | 21 ± 1 | 4 ± 1 | ring opening |
| CC1=CC(Cl)P1[SiH2]N | 47 ± 1 | -5 ± 1 |  |
| CC1=CC(Cl)P1.N=[SiH2] | 57 ± 1 | 53 ± 1 |  |
| CC1=CC(Cl)=P1.N[SiH3] | 60 ± 1 | 52 ± 1 |  |
| C[C@]12[SiH2]N[C@H]1[C@H](Cl)P2 | 71 ± 1 | 8 ± 1 |  |
| C[C@]12C[C@](Cl)(N[SiH2]1)P2 | 76 ± 2 | 0 ± 1 |  |

* * *

Reactions of CCSC(=O)/C(=N\C)PN

| product | barrier (kcal/mol) | reaction energy (kcal/mol) | kind |
|---|---|---|---|
| C=N/C(PN)=C(\O)SCC | 43 ± 1 | 11 ± 1 | [1,5] hydrogen shift |
| CCSP(N)/C(C=O)=N/C | 52 ± 1 | -4 ± 1 |  |
| C/N=C(/PN)C(O)=S.C=C | 56 ± 1 | 30 ± 1 | loss of ethylene |
| C=NC(=C=O)PN.CCS | 61 ± 1 | 33 ± 1 |  |
| CCSC=O.CN=C=PN | 68 ± 2 | 30 ± 1 |  |

* * *

Reactions of C[C@H]1N(CN)OC=N[C@]1(F)Br

| product | barrier (kcal/mol) | reaction energy (kcal/mol) | kind |
|---|---|---|---|
| C[C@@H](/N=C/N)[C@@](F)(Br)NC=O | 42 ± 1 | -50 ± 1 |  |

* * *

Reactions of C[BH-](C)N(C#[NH+])CF

| product | barrier (kcal/mol) | reaction energy (kcal/mol) | kind |
|---|---|---|---|
| CB(C)N(C=N)CF | 12 ± 1 | -49 ± 1 | [1,3] hydrogen shift |
| CBN(CF)C(C)=N | 23 ± 1 | -43 ± 1 | [1,3] shift of a group |
| C=[N+]([BH-](C)C)C(=N)F | 51 ± 1 | -8 ± 1 | [1,3] shift of a group |
| C=[N+](C#N)[BH-](C)C.F | 53 ± 1 | 8 ± 1 | loss of hydrogen fluoride |
| CB(C)N=C=N.CF | 63 ± 1 | -29 ± 1 | loss of fluoromethane |
| C[BH-](C)/[N+](C=N)=C\F | 69 ± 1 | -2 ± 1 | [1,3] hydrogen shift |
| C[BH-](C)[NH+](C#N)CF | 77 ± 1 | -3 ± 1 |  |

* * *

Reactions of CC/C(=N\C(=O)C=O)SC

| product | barrier (kcal/mol) | reaction energy (kcal/mol) | kind |
|---|---|---|---|
| CCC(N=C=O)SC.[C-]#[O+] | 36 ± 1 | -8 ± 1 | loss of carbon monoxide |
| CC/C(=N\[C]O)SC.[C-]#[O+] | 58 ± 1 | 39 ± 1 | loss of carbon monoxide |
| C/C=C(/N=C=O)SC.C=O | 59 ± 1 | 19 ± 1 | loss of formaldehyde |
| C/C=C(\N=C=O)SC.C=O | 61 ± 1 | 18 ± 1 | loss of formaldehyde |

* * *

Reactions of CCOC(OC)C(=C=S)CN

| product | barrier (kcal/mol) | reaction energy (kcal/mol) | kind |
|---|---|---|---|
| CCOC1OCC(S)=C1CN | 47 ± 1 | -24 ± 1 |  |
| CCOC(/C=C(\[S-])C=[NH2+])OC | 64 ± 1 | -2 ± 1 |  |
| CO[C@H]1OCC[C@]1(C=S)CN | 88 ± 2 | -20 ± 1 |  |
| C.CCOC(=O)C(=C=S)CN | 91 ± 2 | -23 ± 1 | loss of methane |

* * *

Reactions of C=C/N=C(/F)Cl.C=C1ON1CC

| product | barrier (kcal/mol) | reaction energy (kcal/mol) | kind |
|---|---|---|---|
| CC/N=C1/CC(/N=C(/F)Cl)CO1 | 17 ± 2 | -90 ± 1 |  |
| CCN1O/C1=C\C/C=N/C(F)Cl | 67 ± 1 | -20 ± 1 | addition |

* * *

Reactions of CC1(N)OCCCO1

| product | barrier (kcal/mol) | reaction energy (kcal/mol) | kind |
|---|---|---|---|
| CC(=N)OCCCO | 54 ± 1 | 6 ± 1 |  |
| C=C(N)OCCCO | 56 ± 1 | 18 ± 1 |  |
| C=C1OCCCO1.N | 74 ± 1 | 26 ± 1 | loss of ammonia |
| C=CCOC(C)(N)O | 83 ± 1 | 12 ± 1 |  |
| C.N=C1OCCCO1 | 94 ± 1 | 16 ± 1 | loss of methane |

* * *

Reactions of CSC(=O)/N=C1C(C)=C\1O

| product | barrier (kcal/mol) | reaction energy (kcal/mol) | kind |
|---|---|---|---|
| CSC(=O)NC1=C(C)C1=O | 39 ± 1 | -15 ± 1 | [1,5] hydrogen shift |
| C=S.CC1=C(O)C1N=C=O | 59 ± 1 | 34 ± 1 |  |
| CSC(=O)/N=C\C(C)=C=O | 72 ± 1 | -26 ± 1 |  |

* * *

Reactions of CSC(C)C(=C=CO)C=O

| product | barrier (kcal/mol) | reaction energy (kcal/mol) | kind |
|---|---|---|---|
| C/C=C(C=O)/C=C\O.C=S | 36 ± 1 | 6 ± 1 |  |
| CSC(C)c1coc(O)c1 | 43 ± 1 | -32 ± 1 |  |
| CSC(C)/C(C#CO)=C/O | 48 ± 1 | 14 ± 1 | [1,5] hydrogen shift |
| CSC(C)/C(C=O)=C\C=O | 55 ± 1 | -20 ± 1 | [1,3] hydrogen shift |

* * *

Reactions of C#CC(C)(N)N.CN(O)SC=N

| product | barrier (kcal/mol) | reaction energy (kcal/mol) | kind |
|---|---|---|---|
| C#CC(C)(N)NC=N.CN(O)S | 32 ± 1 | -1 ± 1 |  |
| C=C(ON(C)SC=N)C(C)(N)N | 51 ± 1 | -35 ± 1 | addition |
| CN(O/C=C/C(C)(N)N)SC=N | 55 ± 1 | -30 ± 1 | addition |